Calculated reaction path (electronic energies, gas phase; ±1.5 kcal/mol)

C=C(C)O/C(Cl)=C1/CCC1O → CC1=[O+][C-](Cl)[C@@]2(CC[C@@H]2O)C1 (ring closure (ring of 5))

22
reactant, positions in Å
C -2.840 0.671 0.286
C -1.786 0.418 1.053
C -1.722 -0.561 2.175
O -0.636 1.185 0.838
C 0.547 0.511 0.851
Cl 1.445 0.637 2.330
C 1.030 -0.130 -0.203
C 2.383 -0.694 -0.555
C 2.086 -0.266 -2.018
C 0.582 -0.151 -1.649
O -0.179 0.909 -2.158
H -3.769 0.156 0.469
H -2.781 1.388 -0.518
H -0.950 -1.310 1.997
H -1.483 -0.057 3.110
H -2.678 -1.067 2.272
H 3.237 -0.241 -0.058
H 2.429 -1.776 -0.434
H 2.490 0.722 -2.228
H 2.351 -0.955 -2.816
H 0.054 -1.075 -1.893
H -0.074 1.658 -1.567

22
transition state, 50.2 kcal/mol above the reactant
C -1.445 -0.409 0.154
C -1.392 0.170 1.421
C -2.045 -0.219 2.699
O -0.343 0.994 1.574
C 0.660 0.824 0.687
Cl 2.181 1.104 1.481
C 0.489 -0.141 -0.352
C 1.701 -0.977 -0.807
C 1.772 -0.104 -2.079
C 0.299 0.265 -1.836
O -0.193 1.538 -2.122
H -2.000 -1.334 0.045
H -1.617 0.291 -0.657
H -1.402 -0.884 3.281
H -2.236 0.664 3.305
H -2.990 -0.718 2.510
H 2.564 -1.002 -0.150
H 1.382 -1.993 -1.034
H 2.413 0.762 -1.911
H 2.020 -0.577 -3.026
H -0.360 -0.442 -2.341
H 0.281 2.157 -1.556

22
product, 22.5 kcal/mol relative to the reactant
C -1.164 -0.400 0.110
C -0.989 -0.320 1.591
C -2.067 -0.401 2.602
O -0.038 0.604 1.818
C 0.555 1.016 0.681
Cl 2.172 1.578 0.923
C 0.200 0.044 -0.408
C 1.294 -1.030 -0.704
C 1.727 -0.203 -1.935
C 0.370 0.525 -1.868
O 0.276 1.887 -2.167
H -1.484 -1.373 -0.258
H -1.909 0.356 -0.190
H -1.659 -0.316 3.606
H -2.805 0.399 2.461
H -2.590 -1.352 2.514
H 2.039 -1.197 0.070
H 0.835 -1.979 -0.978
H 2.540 0.476 -1.684
H 1.965 -0.735 -2.852
H -0.366 0.027 -2.498
H 0.834 2.370 -1.550

Changing bonds at start, saddle and product (Å; atoms numbered as listed): C1–C7 3.98, 2.02, 1.53